Computed reactions, easiest found (gas phase, electronic energies; reactants and products apart; ±0.8 kcal/mol)

**BC.O=[N+]([O-])CS(=O)(=O)Cl**

| product | reaction energy (kcal/mol) | barrier (kcal/mol) | kind |
|---|---|---|---|
| CBCl.O=[N+]([O-])C[SH](=O)=O | -32 | 31 |  |

**C=P(C)(C)C.O=C(O)CCS(=O)(=O)Cl**

| product | reaction energy (kcal/mol) | barrier (kcal/mol) | kind |
|---|---|---|---|
| CP1(C)(C)CC(O)(CCS(=O)(=O)Cl)O1 | -19 | 6 | [2+2] cycloaddition |

**N#CCS(=O)(=O)Cl.O=[N+]([O-])O**

| product | reaction energy (kcal/mol) | barrier (kcal/mol) | kind |
|---|---|---|---|
| N=C(CS(=O)(=O)Cl)O[N+](=O)[O-] | -5 | 23 | addition |
| O=S(=O)(Cl)CC1=NON(O)O1 | +23 | 46 | [3+2] cycloaddition |
| N#CCS1(=O)(Cl)OO1.O=NO | +73 | 76 |  |